Calculated relative energies of isomers, kcal/mol (gas phase, no zero-point energy; best shapes found; machine-learned potential, ±0.7 kcal/mol)

C[C@@H]1NCS[C@@H](S)C1=O  0.0
CC(NC=S)/C(O)=C\S  4.8
CC(NCS)C(=O)C=S  18.7
C[C@@H]1NCS[C@H]2S[C@@]21O  33.1